Computed reactant, transition state and product (gas phase, electronic energies; from a machine-learned potential, ±0.7 kcal/mol)

C/C(=C/O)C(=C=C=S)ON → C/C(C=O)=C(/C=C=S)ON ([1,5] hydrogen shift)

Start (Å)
C -1.51 -1.57 0.86
C -0.86 -0.69 -0.17
C -1.31 -0.70 -1.45
O -0.85 0.01 -2.48
C 0.23 0.16 0.22
C 0.90 1.00 -0.61
C 1.76 1.87 -0.94
S 2.80 2.94 -1.45
O 0.53 0.03 1.53
N 1.61 0.83 2.02
H -2.32 -2.15 0.40
H -0.80 -2.27 1.29
H -1.93 -0.99 1.68
H -2.13 -1.34 -1.73
H -0.11 0.57 -2.16
H 2.40 0.61 1.43
H 1.36 1.79 1.78

Saddle point (Å), 8 kcal/mol above the start
C -1.52 -1.59 0.90
C -0.88 -0.72 -0.14
C -1.34 -0.72 -1.46
O -0.87 -0.03 -2.42
C 0.18 0.13 0.18
C 0.77 0.94 -0.81
C 1.72 1.81 -0.90
S 2.82 2.88 -1.19
O 0.58 0.09 1.47
N 1.66 0.93 1.85
H -2.33 -2.17 0.45
H -0.80 -2.28 1.33
H -1.93 -1.00 1.72
H -2.17 -1.39 -1.71
H 0.05 0.62 -1.87
H 2.44 0.68 1.24
H 1.39 1.87 1.60

Product (Å), -1 kcal/mol from the start
C -1.48 -1.56 0.90
C -0.89 -0.71 -0.19
C -1.46 -0.82 -1.53
O -1.13 -0.23 -2.54
C 0.15 0.13 0.10
C 0.78 0.97 -0.89
C 1.77 1.84 -0.81
S 2.91 2.89 -0.90
O 0.55 0.09 1.40
N 1.63 0.92 1.80
H -2.30 -2.15 0.50
H -0.74 -2.23 1.33
H -1.87 -0.95 1.71
H -2.29 -1.54 -1.58
H 0.33 0.86 -1.88
H 2.43 0.67 1.22
H 1.37 1.88 1.59

Bond lengths, start to saddle to product (Å; atoms in order): O4-H15 0.98, 1.25, 1.94; C6-H15 1.90, 1.32, 1.09


COB1C=COC1 → COB1CC1C=O ([1,3] shift of a group)

Start (Å)
C -0.31 -2.26 0.50
O -0.28 -1.36 -0.60
B -0.06 -0.05 -0.35
C 0.19 0.74 0.94
C 0.34 2.02 0.53
O 0.24 2.30 -0.78
C -0.03 1.06 -1.49
H -0.47 -3.26 0.10
H -1.12 -2.02 1.18
H 0.63 -2.24 1.05
H 0.27 0.47 1.98
H 0.53 2.90 1.13
H -0.97 1.18 -2.02
H 0.77 0.93 -2.22

Saddle point (Å), 58 kcal/mol above the start
C -0.50 -2.15 0.67
O -0.37 -1.44 -0.55
B -0.02 -0.11 -0.52
C 0.28 0.71 0.73
C 0.47 2.11 0.56
O 0.00 2.77 -0.38
C -0.01 0.68 -1.82
H -0.68 -3.19 0.43
H -1.34 -1.76 1.25
H 0.41 -2.08 1.27
H 0.37 0.32 1.74
H 1.12 2.62 1.28
H -0.67 0.44 -2.65
H 0.70 1.47 -2.03

Product (Å), 25 kcal/mol from the start
C -1.13 -1.83 0.85
O -0.68 -1.47 -0.46
B 0.10 -0.42 -0.65
C 0.87 0.77 -0.00
C 0.07 1.90 0.47
O -0.74 2.51 -0.20
C 0.87 0.50 -1.56
H -2.22 -1.78 0.86
H -0.72 -1.15 1.59
H -0.81 -2.84 1.05
H 1.78 0.58 0.55
H 0.22 2.17 1.53
H 1.83 0.22 -1.97
H 0.34 1.26 -2.11

Changing bonds at start, saddle and product (Å; atoms numbered as listed): O6-C7 1.45, 2.54, 2.91; C4-C7 2.45, 2.57, 1.58


NCc1cccc(CCl)c1 → ClCC1=CC2(CC=C1)CN2

Start (Å)
C -2.00 -0.41 -0.41
C -1.83 -0.71 0.93
C -0.56 -0.63 1.50
C 0.54 -0.24 0.74
C 0.35 0.06 -0.61
C -0.91 -0.02 -1.19
C -1.10 0.29 -2.64
Cl -1.18 -1.21 -3.63
C 1.91 -0.14 1.35
N 2.46 1.20 1.15
H -2.98 -0.48 -0.86
H -2.68 -1.00 1.53
H -0.42 -0.86 2.55
H 1.20 0.37 -1.20
H -0.27 0.87 -3.03
H -2.03 0.82 -2.82
H 1.86 -0.45 2.40
H 2.58 -0.84 0.84
H 1.89 1.87 1.64
H 3.39 1.26 1.53

Saddle point (Å), 86 kcal/mol above the start
C -1.82 -0.13 -0.36
C -1.61 -0.21 0.99
C -0.26 -0.26 1.52
C 0.82 -0.29 0.53
C 0.58 -0.20 -0.81
C -0.75 -0.14 -1.28
C -1.02 -0.06 -2.74
Cl -1.69 -1.61 -3.37
C 2.09 0.03 1.24
N 1.77 1.39 1.69
H -2.83 -0.09 -0.75
H -2.45 -0.24 1.67
H -0.12 -0.96 2.35
H 1.40 -0.15 -1.51
H -0.12 0.13 -3.31
H -1.77 0.69 -2.97
H 2.29 -0.67 2.06
H 2.96 0.04 0.58
H 0.14 0.73 2.04
H 2.58 1.75 2.21

Product (Å), 41 kcal/mol from the start
C -1.75 0.02 -0.32
C -1.66 -0.12 1.01
C -0.34 -0.41 1.66
C 0.83 0.06 0.83
C 0.66 -0.05 -0.63
C -0.57 -0.05 -1.18
C -0.76 -0.07 -2.65
Cl -1.62 -1.55 -3.18
C 2.19 0.01 1.39
N 1.49 1.30 1.32
H -2.72 0.17 -0.79
H -2.54 -0.07 1.63
H -0.26 -1.49 1.82
H 1.55 -0.07 -1.26
H 0.19 -0.05 -3.18
H -1.38 0.76 -2.98
H 2.33 -0.37 2.40
H 3.02 -0.17 0.71
H -0.28 0.06 2.65
H 1.83 1.83 0.52

Bond lengths, start to saddle to product (Å; atoms in order): N10-H19 1.01, 1.79, 2.53; C3-H19 3.50, 1.19, 1.09; C4-N10 2.43, 2.25, 1.48